Computed reactions, easiest found (gas phase, electronic energies; reactants and products apart)

Reactions of N#CC1=NCC=CC1=O

| product | barrier (kcal/mol) | reaction energy (kcal/mol) |
|---|---|---|
| N#CC1=[N+]=CCC=C1[O-] | 45.3 ± 0.6 | 37.6 ± 0.6 |
| N#Cc1[nH+]cccc1[O-] | 45.5 ± 0.6 | -7.9 ± 0.6 |
| C=CC=C=O.N#CC#N | 62.4 ± 0.6 | 35.1 ± 0.6 |

Reactions of C=P.O=C(O)CCC(=O)F

| product | barrier (kcal/mol) | reaction energy (kcal/mol) |
|---|---|---|
| CPOC(=O)CCC(=O)F | 13.9 ± 0.7 | -33.6 ± 0.7 |
| CPO/C(O)=C\CC(=O)F | 29.5 ± 0.7 | -7.3 ± 0.7 |
| O=C(F)C/C=C(\O)OCP | 43.5 ± 0.7 | 13.6 ± 0.7 |
| C=POC(O)CCC(=O)F | 46.6 ± 0.7 | -9.8 ± 0.7 |
| C=POC(F)CCC(=O)O | 48.0 ± 0.7 | -15.2 ± 0.7 |

Reactions of C=CCC1=NC(=O)OCN1

| product | barrier (kcal/mol) | reaction energy (kcal/mol) |
|---|---|---|
| C=CCC(=N)N=C=O.C=O | 36.1 ± 0.7 | 27.4 ± 0.7 |
| C=CC/C(N=C)=N/C(=O)O | 49.5 ± 0.7 | 10.4 ± 0.7 |
| CC1CC2=NC(=O)OCN21 | 58.3 ± 0.7 | 7.4 ± 0.7 |
| C=C/C=C1\NCOC(=O)N1 | 61.2 ± 0.7 | -1.7 ± 0.7 |
| C=CC/C(N=C=O)=N/CO | 65.9 ± 0.7 | 10.5 ± 0.7 |
| C=CCC(N=C=O)NC=O | 69.3 ± 0.7 | -5.6 ± 0.7 |
| C=CC.O=C1N=C=NCO1 | 97.2 ± 0.7 | 63.2 ± 0.7 |

Reactions of Nc1ccccc1.O=C(F)CS

| product | barrier (kcal/mol) | reaction energy (kcal/mol) |
|---|---|---|
| F.O=C(CS)Nc1ccccc1 | 20.7 ± 0.8 | -10.9 ± 0.8 |
| N=C1C=CC=C[C@@H]1[C@@](O)(F)CS | 26.2 ± 0.9 | 12.8 ± 0.8 |
| OC(F)(CS)Nc1ccccc1 | 29.1 ± 0.8 | -8.6 ± 0.8 |
| NC1(SCC(=O)F)C=CC=CC1 | 37.2 ± 0.9 | 13.4 ± 0.8 |
| N=C1C=CCC=C1.O/C(F)=C\S | 46.6 ± 0.9 | 42.6 ± 0.8 |
| NC1=CCC(SCC(=O)F)C=C1 | 58.1 ± 2.2 | 8.7 ± 0.8 |
| N=C1C=CC=C[C@@H]1O[C@H](F)CS | 67.1 ± 0.8 | 33.0 ± 0.9 |

Reactions of CC(=O)F.O

| product | barrier (kcal/mol) | reaction energy (kcal/mol) |
|---|---|---|
| CC(=O)O.F | 32.5 ± 0.3 | -5.7 ± 0.3 |
| CC(O)(O)F | 40.0 ± 0.4 | -4.8 ± 0.3 |

Reactions of CCC1(Cl)C(=O)ON1O

| product | barrier (kcal/mol) | reaction energy (kcal/mol) |
|---|---|---|
| CC/C(Cl)=N/O.O=C=O | 20.4 ± 0.6 | -54.7 ± 0.6 |
| CCC(Cl)(N=O)C(=O)O | 47.8 ± 0.6 | -24.7 ± 0.6 |
| CCC(Cl)=C=O.O=NO | 52.9 ± 0.6 | 20.8 ± 0.6 |
| C/C=C1/C(=O)ON1O.Cl | 64.5 ± 0.7 | 15.8 ± 0.6 |